Calculated reaction energies (electronic energies, gas phase; products apart; closed-shell steps only)

Reactant: CCC1=C=CONS1
Product: CCC1=S(=N)=C1C=O
Reaction energy: -15.0 ± 0.6 kcal/mol

Reactant: CCC1=C=CONS1
Product: C#C/C(CC)=[S+]\N[O-]
Reaction energy: 21.9 ± 0.6 kcal/mol

Reactant: CCC1=C=CONS1
Product: C#CC(=S)CC.N=O
Reaction energy: 17.4 ± 2.1 kcal/mol

Reactant: C=C1CC(C)([SiH3])CN1
Product: CC1=NCC(C)([SiH3])C1
Reaction energy: -8.8 ± 0.6 kcal/mol

Reactant: C=C1CC(C)([SiH3])CN1
Product: C=C([SiH3])CNC(=C)C
Reaction energy: 14.1 ± 0.6 kcal/mol

Reactant: C=C1CC(C)([SiH3])CN1
Product: [CH-]=C1CC(C)([SiH3])C[NH2+]1
Reaction energy: 68.8 ± 0.6 kcal/mol

Reactant: C=C1CC(C)([SiH3])CN1
Product: C=NC(=C)CC(C)[SiH3]
Reaction energy: 17.4 ± 0.6 kcal/mol